Calculated reactions, lowest barriers found (gas phase, no zero-point energy; reactants and products apart; closed-shell steps only; from a machine-learned potential)

**C=CC(F)F.C=CC(N)SC**

| product | barrier (eV) | reaction energy (eV) | kind |
|---|---|---|---|
| CS/C(N)=C/CC(C)C(F)F | 1.59 ± 0.03 | -1.47 ± 0.03 | addition |
| CSC(N)CCCC=C(F)F | 1.76 ± 0.03 | -0.91 ± 0.03 | addition |
| CS[C@@H](N)[C@H](C)CC=C(F)F | 2.09 ± 0.03 | -0.93 ± 0.03 | addition |
| C=C[C@@H](N[C@H](C)C(F)F)SC | 2.41 ± 0.03 | -0.91 ± 0.03 | addition |

**C#CC1(C)SS1**

| product | barrier (eV) | reaction energy (eV) | kind |
|---|---|---|---|
| C#CSC(C)=S | 2.56 ± 0.09 | 0.01 ± 0.02 |  |
| C#CC(=S)SC | 3.03 ± 0.09 | 0.00 ± 0.02 |  |
| C#C.C=C1SS1 | 4.87 ± 0.02 | 1.44 ± 0.02 | loss of acetylene |

**CCP(C#CO)CC**

| product | barrier (eV) | reaction energy (eV) | kind |
|---|---|---|---|
| C=C.CCP=C=CO | 2.03 ± 0.02 | 0.95 ± 0.02 | loss of ethylene |
| CCP(C=C=O)CC | 2.50 ± 0.02 | -1.36 ± 0.02 |  |
| CC=P(=C=CO)CC | 2.90 ± 0.02 | 1.09 ± 0.02 | [1,4] hydrogen shift |